Loss of isocyanic acid, calculated barrier and reaction energy (electronic energies, gas phase; products apart; closed-shell steps only; machine-learned potential, ±3 kJ/mol)

(barrier, reaction energy; kJ/mol)
NCSCC(O)(CF)N=C=O>>N=C=O.NCSCC(=O)CF  209  53
NC(=O)c1cccnc1Cl>>Clc1ccccn1.N=C=O  333  64
[N-]=[N+]=Nc1ncccc1C(N)=O>>N=C=O.[N-]=[N+]=Nc1ccccn1  340  77
NC(=O)c1cccnc1OO>>N=C=O.OOc1ccccn1  342  78
NC(=O)c1cccnc1>>N=C=O.c1ccncc1  343  72
NC(=O)c1ccccn1>>N=C=O.c1ccncc1  376  94